Calculated reaction energies (gas phase, no zero-point energy; products apart; closed-shell steps only; from a machine-learned potential, ±0.8 kcal/mol)

Start: C#CCc1ccc(OC)[nH]1

| product | reaction energy (kcal/mol) | kind |
|---|---|---|
| C#CCC1C=CC(OC)=N1 | 1.8 | [1,5] hydrogen shift |
| C#CCC1=NC(OC)C=C1 | 14.8 | [1,5] hydrogen shift |
| C=C1CC12C=CC(OC)=N2 | 5.5 |  |

Start: CP(C)c1ccc(P(C)C)[nH]1

| product | reaction energy (kcal/mol) | kind |
|---|---|---|
| CP(C)C1=NC(P(C)C)C=C1 | 15.7 | [1,5] hydrogen shift |
| C=PC.CP(C)c1ccc[nH]1 | 33.3 |  |
| CP(C)C=C=CC(=N)P(C)C | 45.1 |  |

Start: NC(=O)c1ccc(C(F)F)[nH]1

| product | reaction energy (kcal/mol) | kind |
|---|---|---|
| N=C(O)c1ccc(C(F)F)[nH]1 | 14.3 | [1,3] hydrogen shift |
| FC(F)c1ccc[nH]1.N=C=O | 21.3 | loss of isocyanic acid |

Start: CCC(O)ON(C)C(C)(O)O

| product | reaction energy (kcal/mol) | kind |
|---|---|---|
| CCC(O)ON(C)C(C)=O.O | 3.5 | loss of water |
| CC(=O)O.CCC(O)ONC | 3.5 | loss of acetic acid |
| C=NC(C)(O)O.CCC(O)O | -13.1 |  |
| CC.CN(OC=O)C(C)(O)O | 11.3 | loss of ethane |